Lowest calculated barriers found (gas phase, electronic energies; reactants and products apart; from a machine-learned potential, ±0.6 kcal/mol)

product, barrier, reaction energy (kcal/mol)

Start: C=[N+](C)[O-].OCCCS
CN(O)CSCCCO	14	-19  (addition)
C=NC.O=[SH]CCCO	49	-9  (substitution at oxygen)
CN1CSCCCO1.O	51	-18
CN(CS)OCCCO	74	-12